[1,3] hydrogen shift, calculated barrier and reaction energy (electronic energies, gas phase; closed-shell steps only; ±0.5 kcal/mol)

(barrier, reaction energy; kcal/mol)
CNC1=NCNC1 | C/N=C1\CNCN1 | 56.2 | +4.8
O=C1CC=NCC1 | OC1=CC=NCC1 | 63.6 | +5.0
COC(N=N)NO | CO/C(=N/N)NO | 68.6 | -14.2
CC1(C)CSSN(N)C1Br | CC1(C)CSSN([NH3+])[C-]1Br | 69.5 | +68.5
C=CCC(=C)OC(C)CO | C=C(/C=C/C)OC(C)CO | 80.5 | -4.3
CCC1=COB(C)C1 | C/C=C1/COB(C)C1 | 84.3 | +1.8